Addition, calculated (gas phase, electronic energies; relative to separate molecules; closed-shell steps only; ±0.5 kcal/mol)

(barrier; kcal/mol)
C=C/C=C\C(=O)OC.C=CO>>C/C=C/C(/C=C\O)C(=O)OC  71
C=C(C)C(=O)O.Cl>>C=C(C)C(O)(O)Cl  23
C=C/C=C/[SiH3].CS>>C=CCC([SiH3])SC  48
C/C=C/CCO.O=CO>>C=CC(CCO)OCO  54
C=C(C)C=O.C=[N+]=[N-]>>C/C(=C\O)CC=[N+]=[N-]  61
C=C/C=C\CN.CBC>>C/C=C/C(CN)B(C)C  46
C=CCC(=C)C.CS>>C=C(C)CCCCS  90
BO.C=CC=C>>C/C=C\CBO  29
C#CC/C=C/C=C.C#N>>C=C/C=C/C=C=CC=N  36
C=C(C)S(C)=O.C=P>>C=C(C)[S+]([CH2-])OPC  35